Isomers by computed energy, kcal/mol (electronic energies, gas phase; best shapes found)

| isomer | energy |
|---|---|
| CCCC(F)C(=N)NCC | 0.0 |
| CCCC(F)C(=N)CCN | 8.3 ± 0.7 |
| CCC[C@@H](F)[C@]1(N)CCN1 | 17.8 ± 0.7 |

| isomer | energy |
|---|---|
| O=CC(=O)CCBr | 0.0 |
| O=C/C(O)=C\CBr | 2.2 ± 0.5 |
| C=CC(O)(Br)C=O | 6.2 ± 0.5 |
| O/C=C(O)\C=C\Br | 18.1 ± 0.5 |
| O=C1[C@@H](O)[C@@H]1CBr | 35.4 ± 0.5 |

| isomer | energy |
|---|---|
| CCC1(Cl)COCN1 | 0.0 |
| C=NC(Cl)(CC)CO | 5.9 ± 0.6 |
| C=NC(C)(CO)CCl | 10.9 ± 0.6 |

| isomer | energy |
|---|---|
| O=C1/C=N\SC=C=NS1 | 0.0 |
| C#CN1SC(=O)/C1=N\S | 17.7 ± 2.1 |
| C#CN1SC(=O)C1N=S | 39.6 ± 2.1 |

| isomer | energy |
|---|---|
| CC(=O)C(CCN)C1CNC1 | 0.0 |
| C/C(O)=C(\CCN)C1CNC1 | 5.7 ± 0.8 |
| C=C(O)C(CCN)C1CNC1 | 11.9 ± 0.8 |

| isomer | energy |
|---|---|
| CC([NH3+])c1ccc(N)cc1 | 0.0 |
| CC(N)C1C=CC(=[NH2+])C=C1 | 15.7 ± 0.7 |
| CC([NH3+])C1=CCC(=N)C=C1 | 34.4 ± 0.7 |
| C[C@@H]([NH3+])C1=C[C@@H]2N[C@@H]2C=C1 | 48.4 ± 0.7 |

| isomer | energy |
|---|---|
| CC1(C)C=NOCCO1 | 0.0 |
| CC(C)=CNOCC=O | 8.5 ± 0.6 |
| C=COC(C)(C)CN=O | 17.4 ± 0.6 |
| CC1(C)[C]NOCCO1 | 32.2 ± 0.6 |

| isomer | energy |
|---|---|
| COC1=CC(N)OC1 | 0.0 |
| CC1CNOCC1=O | 16.8 ± 0.6 |
| CO/C(=C/O)C1CN1 | 29.4 ± 0.6 |
| COC1=CCNOC1 | 37.6 ± 0.6 |
| C=C(CCN=O)OC | 48.4 ± 0.6 |

| isomer | energy |
|---|---|
| CCN=C=NN=C=S | 0.0 |
| CC1N/C1=N/N=C=S | 14.6 ± 0.6 |
| CC1C(=N)[N-]N1C#[S+] | 30.4 ± 0.6 |

| isomer | energy |
|---|---|
| CC(C)(C)[SiH2][SiH](O)O | 0.0 |
| CC(C)(C)[SiH](O)[SiH2]O | 5.7 ± 0.6 |
| CC(C)(C)[SiH2][SiH]([O-])[OH2+] | 48.8 ± 0.6 |